Lowest calculated barriers found (gas phase, electronic energies; products apart; closed-shell steps only)

product, reaction energy, barrier (kcal/mol)

Start: CC#CC(C)(F)BN
C/C(F)=C1/B(N)C1C	5.2 ± 0.6	50.3 ± 0.6
C=C(BN)C#CC.F	6.6 ± 0.6	51.4 ± 0.6  (loss of hydrogen fluoride)
C/C=C1\B(N)C1(C)F	13.0 ± 0.6	54.5 ± 0.6
CC(F)=C=C(C)BN	-1.5 ± 0.6	58.1 ± 0.6  ([1,3] shift of a group)
CC1=C(F)C1(C)BN	24.5 ± 0.6	66.2 ± 0.6
CC#C/C(C)=B/N.F	31.0 ± 0.6	78.7 ± 0.6  (loss of hydrogen fluoride)

Start: C=C1C(=O)CNC1=O
C=C1C(=O)CN=C1O	10.0 ± 0.6	50.6 ± 0.6  ([1,3] hydrogen shift)
O=C1CNC2=C1CO2	52.7 ± 0.6	67.9 ± 0.6  (ring closure (ring of 4))
O=C1NCC2=C1CO2	47.9 ± 0.6	68.5 ± 0.6  (ring closure (ring of 4))
C=C1C(=O)NC=C1O	12.0 ± 0.6	79.0 ± 0.6  ([1,3] hydrogen shift)
CC1=C([O-])[NH+]=CC1=O	23.9 ± 0.6	88.4 ± 0.6  ([1,4] hydrogen shift)
C=CC(=O)CN=C=O	12.6 ± 0.6	94.6 ± 0.6
C=C1C(=O)N2CC12O	54.6 ± 0.6	102.3 ± 0.6
C=C(C=O)C(=O)C=N	34.0 ± 0.6	102.8 ± 0.6

Start: C#CC(C)NC=C
CC=C=CCC=N	-9.1 ± 0.5	33.5 ± 0.5  ([3,3] sigmatropic shift)
C#CC=C.CC=N	14.8 ± 0.5	55.2 ± 0.5
C=C=CC.C=C=N	20.1 ± 0.5	63.1 ± 0.5
C=CN1C(=C)C1C	5.0 ± 0.5	81.9 ± 2.1

Start: C=C1C[C@](C)(F)[C@H]1C
C=C1CC(C)=C1C.F	14.8 ± 0.6	60.8 ± 0.6  (loss of hydrogen fluoride)
C=C(C)C(C)C(=C)F	-0.1 ± 0.6	99.8 ± 0.6